[R]CC#N with formic acid (addition): calculated barriers for 21 substituents R (gas phase, no zero-point energy; relative to separate molecules; lowest routes found; machine-learned potential, ±0.6 kcal/mol)

R = chloromethyl: N#CCCCl.O=CO → N=C(CCCl)OC=O

| R | barrier relative to R = H (kcal/mol) | reaction energy (kcal/mol) |
|---|---|---|
| trifluoromethoxy | -1.0 | -4.4 |
| fluoro | -1.0 | -3.5 |
| bromo | -0.8 | -3.8 |
| 4-methoxyphenyl | -0.7 | -1.4 |
| cyanomethyl | -0.7 | -3.4 |
| fluoromethyl | -0.7 | -1.8 |
| 4-(trifluoromethyl)phenyl | -0.6 | -1.8 |
| 2-oxopropyl | -0.5 | -1.3 |
| methoxycarbonyl | -0.4 | -2.9 |
| difluoromethyl | -0.4 | -2.5 |
| 2-thienyl | -0.3 | -1.6 |
| phenyl | -0.3 | -1.3 |
| formyl | -0.3 | -2.3 |
| H | 0.0 | 0.0 |
| chloromethyl | +0.1 | -1.3 |
| acetoxy | +0.2 | -4.0 |
| isopropenyl | +0.3 | -0.2 |
| allyl | +0.4 | +0.5 |
| vinyl | +0.6 | -0.1 |
| dimethylphosphino | +1.5 | +0.8 |
| methoxymethyl | +3.3 | +0.1 |
(R = H: 22.6 kcal/mol)